Computed reactions and their energies (gas phase, no zero-point energy; products apart; ±0.6 kcal/mol)

**C=CC(Cl)OC(=O)F**

| product | reaction energy (kcal/mol) | kind |
|---|---|---|
| O=C(F)OC/C=C/Cl | -0.9 | [3,3] sigmatropic shift |
| C=CC=O.O=C(F)Cl | +18.2 |  |
| O=C(F)O/C=C\CCl | -0.6 | [1,3] shift of a group |
| FC/C=C/Cl.O=C=O | -7.8 | loss of carbon dioxide |
| C=C=CCl.O=C(O)F | +27.4 |  |
| O=C(F)O[C@H]1C[C@@H]1Cl | +8.9 |  |
| O=C1C[C@H](F)[C@H](Cl)O1 | -11.0 |  |